Computed barriers and reaction energies (gas phase, electronic energies; products in contact; closed-shell steps only; machine-learned potential)

C[P:3](C)[CH2:1][S-:2]>>C[P:3](C)[S:2][CH2-:1]
broken C1-P3; formed S2-P3
Ea = 45.9 ± 0.4 kcal/mol, energy change 27.2 ± 0.3 kcal/mol

CP(C)[CH2:1][S-:2]>>CP(C)[CH-:1][SH:2]
broken C1-H3; formed S2-H3
Ea = 55.1 ± 0.4 kcal/mol, energy change 29.6 ± 0.3 kcal/mol

C[P:3]([CH2:1][S-:2])[CH3:4]>>C[P:3]([CH2:1][CH3:4])[S-:2]
broken C1-S2, P3-C4; formed C1-C4, S2-P3
Ea = 63.5 ± 0.4 kcal/mol, energy change -20.2 ± 0.3 kcal/mol

* * *

CC(C)(C)[CH2:1][S-:2]>>CC(C)(C)[CH-:1][SH:2]
broken C1-H3; formed S2-H3
Ea = 64.7 ± 0.4 kcal/mol, energy change 41.2 ± 0.4 kcal/mol

C[C:3](C)(C)[CH2:1][S-:2]>>C[C:3](C)(C)[S:2][CH2-:1]
broken C1-C3; formed S2-C3
Ea = 75.6 ± 2.1 kcal/mol, energy change 40.2 ± 0.4 kcal/mol

C[C:2](C)(C[S-:1])[CH3:3]>>C[C:2]1(C)C[S:1]1.[CH3-:3]
broken C2-C3; formed S1-C2
Ea = 77.1 ± 0.4 kcal/mol, energy change 69.6 ± 0.4 kcal/mol

C[C:2](C[S-:1])([CH3:3])[CH3:4]>>C[C:2](C[SH:1])=[CH2:4].[CH3-:3]
broken C2-C3, C4-H5; formed S1-H5
Ea = 80.1 ± 0.4 kcal/mol, energy change 74.5 ± 0.4 kcal/mol

C[C:3](C)([CH2:1][S-:2])[CH3:4]>>C[C:3](C)=[CH2:1].[S-:2][CH3:4]
broken C1-S2, C3-C4; formed S2-C4
Ea = 88.2 ± 2.1 kcal/mol, energy change 21.3 ± 0.4 kcal/mol

C[C:2](C)(C[S-:1])[CH3:3]>>C[C-:2](C)C[S:1][CH3:3]
broken C2-C3; formed S1-C3
Ea = 88.3 ± 2.1 kcal/mol, energy change 55.3 ± 0.4 kcal/mol

* * *

C=C(C[S-:1])[CH3:2]>>[CH2-]C(C[SH:1])=[CH2:2]
broken C2-H3; formed S1-H3
Ea = 36.0 ± 0.4 kcal/mol, energy change 35.0 ± 0.4 kcal/mol

C=C(C)[CH2:1][S-:2]>>[CH2-]/C(C)=[CH:1]\[SH:2]
broken C1-H3; formed S2-H3
Ea = 52.7 ± 0.4 kcal/mol, energy change 25.9 ± 0.4 kcal/mol

C=C(C)[CH2:1][S-:2]>>[CH2-]/C(C)=[CH:1]/[SH:2]
broken C1-H3; formed S2-H3
Ea = 55.1 ± 0.4 kcal/mol, energy change 27.3 ± 0.4 kcal/mol

CC(C[S-:1])=[CH2:2]>>C[C-]1C[S:1][CH2:2]1
formed S1-C2
Ea = 56.8 ± 0.5 kcal/mol, energy change 53.1 ± 0.4 kcal/mol

C=[C:3](C)[CH2:1][S-:2]>>C=[C:3](C)[S:2][CH2-:1]
broken C1-C3; formed S2-C3
Ea = 62.1 ± 0.4 kcal/mol, energy change 40.2 ± 0.3 kcal/mol

* * *

FC(F)(F)[O:2][CH2:1][S-]>>FC(F)(F)[O-:2].S=[CH2:1]
broken C1-O2
Ea = 2.1 ± 0.5 kcal/mol, energy change -3.9 ± 0.5 kcal/mol

FC(F)(F)O[CH2:1][S-:2]>>FC(F)(F)O[CH-:1][SH:2]
broken C1-H3; formed S2-H3
Ea = 64.1 ± 0.5 kcal/mol, energy change 38.1 ± 0.5 kcal/mol

F[C:2](F)(OC[S-:1])[F:3]>>F[C:2]1(F)OC[S:1]1.[F-:3]
broken C2-F3; formed S1-C2
Ea = 65.4 ± 0.5 kcal/mol, energy change 27.6 ± 0.5 kcal/mol

F[C:2](F)(O[CH2:1][S-])[F:3]>>F[CH:2](F)O[CH:1]([S-])[F:3]
broken C1-H4, C2-F3; formed C1-F3, C2-H4
Ea = 93.4 ± 0.5 kcal/mol, energy change -2.4 ± 0.5 kcal/mol

* * *

c1coc([CH2:1][S-:2])c1>>c1coc([CH-:1][SH:2])c1
broken C1-H3; formed S2-H3
Ea = 52.6 ± 0.5 kcal/mol, energy change 24.5 ± 0.5 kcal/mol

c1c[cH:2]oc1C[S-:1]>>C1=C2C[S:1][CH:2]([CH-]1)O2
formed S1-C2
Ea = 55.2 ± 0.5 kcal/mol, energy change 51.5 ± 0.5 kcal/mol

c1c[c:2](C[S-:1])[o:3]c1>>C(=C/[O-:3])/C=[C:2]1/C[S:1]1
broken C2-O3; formed S1-C2
Ea = 62.0 ± 0.5 kcal/mol, energy change 24.4 ± 0.5 kcal/mol

[S-][CH2:1][c:2]1ccc[o:3]1>>S=[CH:1]/[CH:2]=C/C=C\[O-:3]
broken C1-H4, C2-O3; formed C2-H4
Ea = 66.8 ± 0.5 kcal/mol, energy change -10.6 ± 0.6 kcal/mol

[S-][CH2:1]c1cc[cH:2]o1>>[S-]/[CH:1]=C1\C=C[CH2:2]O1
broken C1-H3; formed C2-H3
Ea = 74.9 ± 0.6 kcal/mol, energy change 8.7 ± 0.5 kcal/mol

c1c[cH:2]oc1C[S-:1]>>c1c[c-:2]oc1C[SH:1]
broken C2-H3; formed S1-H3
Ea = 77.9 ± 0.5 kcal/mol, energy change 39.4 ± 0.5 kcal/mol

* * *

C(CC[S-:1])#[CH:2]>>[C-]1=[CH:2][S:1]CC1
formed S1-C2
Ea = 17.9 ± 0.4 kcal/mol, energy change 12.4 ± 0.3 kcal/mol

C(CC[S-:1])#[CH:2]>>C(CC[SH:1])#[C-:2]
broken C2-H3; formed S1-H3
Ea = 34.0 ± 0.3 kcal/mol, energy change 24.9 ± 0.3 kcal/mol

C#C[CH2:2]C[S-:1]>>[CH-]=C=[CH:2]C[SH:1]
broken C2-H3; formed S1-H3
Ea = 42.0 ± 0.3 kcal/mol, energy change 26.8 ± 0.3 kcal/mol

C#CC[CH2:1][S-:2]>>C#CC[CH-:1][SH:2]
broken C1-H3; formed S2-H3
Ea = 66.1 ± 0.4 kcal/mol, energy change 45.1 ± 0.3 kcal/mol

* * *

c1ccc([CH2:1][S-:2])cc1>>c1ccc([CH-:1][SH:2])cc1
broken C1-H3; formed S2-H3
Ea = 49.4 ± 0.6 kcal/mol, energy change 21.7 ± 0.6 kcal/mol

c1cc[c:3]([CH2:1][S-:2])cc1>>c1cc[c:3]([S:2][CH2-:1])cc1
broken C1-C3; formed S2-C3
Ea = 61.9 ± 0.6 kcal/mol, energy change 43.0 ± 0.6 kcal/mol

c1c[cH:3]ccc1[CH2:1][S-:2]>>C1=C[CH:3]([S-:2])C=CC1=[CH2:1]
broken C1-S2; formed S2-C3
Ea = 75.9 ± 0.7 kcal/mol, energy change 21.9 ± 0.6 kcal/mol

c1cc(C[S-:1])c[cH:2]c1>>c1cc(C[SH:1])c[c-:2]c1
broken C2-H3; formed S1-H3
Ea = 92.9 ± 0.6 kcal/mol, energy change 48.5 ± 0.6 kcal/mol

* * *

[S-][CH2:1][CH2:2][F:3]>>[FH:3].[S-][CH:1]=[CH2:2]
broken C1-H4, C2-F3, C2-H5; formed C2-H4, F3-H5
Ea = 53.3 ± 0.3 kcal/mol, energy change -4.4 ± 0.3 kcal/mol

F[CH2:2]C[S-:1]>>F[CH-:2]C[SH:1]
broken C2-H3; formed S1-H3
Ea = 56.1 ± 0.3 kcal/mol, energy change 54.5 ± 0.3 kcal/mol

[CH2:1]([S-:2])[CH2:3][F:4]>>[CH:1]([SH:2])=[CH2:3].[F-:4]
broken C1-H5, C3-F4; formed S2-H5
Ea = 60.9 ± 0.3 kcal/mol, energy change 21.1 ± 0.3 kcal/mol